Calculated reactions, lowest barriers found (gas phase, electronic energies; reactants and products apart; closed-shell steps only)

reaction, barrier, reaction energy (kcal/mol)
C[C@H](S)[C@H](C)S.S=C1SNC1Cl >> C[C@H](S)[C@H](C)SC(=S)[C@@H](Cl)NS  35 ± 1  -24 ± 1
C[C@H](S)[C@H](C)S.S=C1SNC1Cl >> C[C@H](S)[C@H](C)SS[C@@H]1SN[C@@H]1Cl  51 ± 1  -17 ± 1
C[C@H](S)[C@H](C)S.S=C1SNC1Cl >> C[C@H](S)[C@@H](S)CC(=S)[C@@H](Cl)NS  66 ± 1  -17 ± 1
CCCC[C@H](C=N)[C@H](C)[SiH3] >> CC=[SiH2].CCCC/C=C\N  60 ± 1  41 ± 1
CCCC[C@H](C=N)[C@H](C)[SiH3] >> C#N.CCCCCC(C)[SiH3]  100 ± 2  8 ± 1
CCC(=O)SC(C)C >> C=CC.CCC(O)=S  54 ± 1  29 ± 1
CCC(=O)SC(C)C >> CCC(=S)OC(C)C  60 ± 1  10 ± 1
CCC(=O)SC(C)C >> C/C=C(/O)SC(C)C  70 ± 1  19 ± 1
CCC(=O)SC(C)C >> C=CC.CCC(=O)S  71 ± 1  27 ± 1
CCC(=O)SC(C)C >> C/C=C(\O)SC(C)C  75 ± 1  19 ± 1
CSSC(C)CCO >> C=S.CC(S)CCO  72 ± 1  33 ± 1
CSSC(C)CCO >> CC(=S)CCO.CS  73 ± 2  23 ± 1
CSSC(C)CCO >> CSSC(C)CC=O.[H][H]  94 ± 1  25 ± 1
NSC1CN=NS1 >> N#N.NSC1CS1  41 ± 2  -35 ± 1
NSC1CN=NS1 >> N=[S+]C1CN[N-]S1  48 ± 1  39 ± 2
NSC1CN=NS1 >> N.S=C1CN=NS1  50 ± 1  3 ± 1
NSC1CN=NS1 >> NSC1C=NN=[SH]1  56 ± 1  44 ± 1
NSC1CN=NS1 >> NC1CN=NSS1  67 ± 1  0 ± 1
NSC1CN=NS1 >> NSC/C=N\N=S  85 ± 1  31 ± 1
C=CC(C)(F)O/C=C/C >> C/C(F)=C\CC(C)C=O  37 ± 1  -12 ± 1
C=CC(C)C=C=N[SiH3] >> C[C@H]1[C@@H]2C/C(=N\[SiH3])[C@H]12  34 ± 1  4 ± 1
C=CC(C)C=C=N[SiH3] >> C[C@@H]1[C@H]2C[C@@H]1/C2=N/[SiH3]  56 ± 1  18 ± 1
C=CC(C)C=C=N[SiH3] >> C#CN[SiH3].C=CC=C  68 ± 1  37 ± 1
C=CC(C)C=C=N[SiH3] >> C#C.C/C=C/C=N/[SiH3]  77 ± 1  35 ± 1
C=CC(C)C=C=N[SiH3] >> C#C.C/C=C\C=N\[SiH3]  78 ± 1  37 ± 1
C=CC(C)C=C=N[SiH3] >> C=CC(C)C#CN[SiH3]  87 ± 1  13 ± 1
C=C(N)NO.OC/C=C/[SiH3] >> N=C(CC(CO)C[SiH3])NO  24 ± 1  -33 ± 1
C=C(N)NO.OC/C=C/[SiH3] >> N/C(CC([SiH3])CCO)=N/O  27 ± 1  -37 ± 1
C=C(N)NO.OC/C=C/[SiH3] >> N=C(N)C[C@H]([SiH3])[C@H](O)CO  40 ± 2  -71 ± 1
C=C(N)NO.OC/C=C/[SiH3] >> C=C(N)NOC(CO)C[SiH3]  49 ± 1  -18 ± 1